Easiest reactions found, calculated (gas phase, electronic energies; products apart; closed-shell steps only)

From CCC(N)(CO)N(C)N

| product | barrier (kcal/mol) | reaction energy (kcal/mol) | kind |
|---|---|---|---|
| CC.CN(N)C(=N)CO | 96 ± 1 | +9 ± 1 | loss of ethane |
| C=O.CCC(N)N(C)N | 105 ± 1 | +21 ± 1 | loss of formaldehyde |

From C=C[C@]1(C)NC=C(S)C[C@H]1N

| product | barrier (kcal/mol) | reaction energy (kcal/mol) | kind |
|---|---|---|---|
| C=CC(=C)[C@H](N)C[C@@H](S)C=N | 65 ± 1 | +18 ± 1 |  |
| C=C.CC1=NC=C(S)CC1N | 101 ± 2 | +21 ± 1 | loss of ethylene |
| C[C@]12CCN[C@@H]1CC(S)=CN2 | 103 ± 1 | -8 ± 1 |  |
| C=CC(C)(C=N)N/C=C(\C)S | 104 ± 1 | +18 ± 1 |  |
| C=CC(C)N/C=C(/S)CC=N | 106 ± 1 | +19 ± 1 |  |